Isomers by computed energy, eV (electronic energies, gas phase; best shapes found; ±0.03 eV)

isomer,energy
CC#C/C(O)=C\C1=CCC=CO1,0.00
C#CCCC(=O)/C=C(/O)C#CC,0.69
C=C1CC1C(=O)/C=C(/O)C#CC,0.87
C#CCCC1=CC(O)=C=C(C)O1,0.92
CC#CC1(O)C=C2CCC(=C1)O2,2.36

isomer,energy
CC[C@@](F)(Cl)[C@H](C)N=C=S,0.00
C[C@]1(N)C(=S)CC[C@@]1(F)Cl,0.12
CCC(F)(Cl)C(=S)C(C)=N,0.85
CC[C@@](F)(Cl)[C@@]1(C)NC1=S,1.39
CC[C@@](F)(Cl)[C@@]1(C)N=C1S,1.54

isomer,energy
C[C@@H]1CN(C)C(C)(C)[C@H]1C,0.00
C=CCN(C)C(C)(C)CC,1.03
C=[C-]C[NH+](C)C(C)(C)CC,3.72

isomer,energy
CC(C)/C(O)=C/C(=O)CF,0.00
CC(C)C(=O)/C=C(\O)CF,0.03
CC(C)/C(O)=C/C(O)=C\F,0.93
CC(C)C(O)=C=C(O)CF,1.64